Lowest calculated barriers found (gas phase, electronic energies; reactants and products apart; closed-shell steps only)

C=C(C)[C@H]1C[C@H]1F

| product | barrier (kJ/mol) | reaction energy (kJ/mol) |
|---|---|---|
| CC1=CC(F)CC1 | 203 ± 9 | -126 ± 2 |
| C=C(C)/C=C(/C)F | 266 ± 2 | -68 ± 2 |
| C=C(C)CC(=C)F | 269 ± 9 | -50 ± 2 |
| C=C(C)C(=C)CF | 305 ± 2 | -46 ± 2 |
| C=C(C)C1C=C1.F | 336 ± 2 | 143 ± 2 |


NC(CC(F)F)c1ccc(Cl)cc1

| product | barrier (kJ/mol) | reaction energy (kJ/mol) |
|---|---|---|
| F.NC(/C=C/F)c1ccc(Cl)cc1 | 286 ± 4 | 94 ± 4 |
| N[C@H]1CC(F)(F)[C@@H]2C=C(Cl)CC=C12 | 419 ± 9 | 61 ± 4 |
| CC(F)F.N=Cc1ccc(Cl)cc1 | 435 ± 4 | 59 ± 4 |
| NC1(Cl)C=CC(=CCC(F)F)C=C1 | 441 ± 4 | 92 ± 4 |


C=NCC([SiH3])=S

| product | barrier (kJ/mol) | reaction energy (kJ/mol) |
|---|---|---|
| C#N.C=C([SiH3])S | 149 ± 2 | 3 ± 2 |
| C=NCC1[SiH2]S1 | 189 ± 2 | -80 ± 2 |
| [SiH2]=C1CNCS1 | 192 ± 2 | 6 ± 2 |
| S=C1CNC[SiH2]1 | 200 ± 2 | -64 ± 2 |
| CN1CC(=S)[SiH2]1 | 214 ± 2 | -60 ± 2 |
| C=N/C=C(\[SiH3])S | 220 ± 2 | -26 ± 2 |
| C=NCC(=[SiH2])S | 228 ± 2 | 75 ± 2 |


COC1CC=C1F

| product | barrier (kJ/mol) | reaction energy (kJ/mol) |
|---|---|---|
| C=C/C(F)=C/OC | 121 ± 2 | -37 ± 2 |
| C=O.FC1=CCC1 | 217 ± 2 | 40 ± 2 |
| C=[O+][CH-]C/C=C/F | 315 ± 2 | 170 ± 2 |
| COC1C/C1=C/F | 445 ± 2 | 56 ± 2 |


C=C(C)CC(N)C#N

| product | barrier (kJ/mol) | reaction energy (kJ/mol) |
|---|---|---|
| C=C(C)C.N#CC=N | 207 ± 2 | 95 ± 2 |
| C=C(C)CN=C=CN | 223 ± 2 | 144 ± 2 |
| CC1(C)CC1(N)C#N | 282 ± 2 | 9 ± 2 |
| C=C1CC(=N)C(N)C1 | 314 ± 3 | 0 ± 2 |
| [C-]#[N+]CC(C)/C=C/N | 447 ± 2 | 74 ± 2 |


COCC(N)O

| product | barrier (kJ/mol) | reaction energy (kJ/mol) |
|---|---|---|
| COCC=O.N | 176 ± 2 | 62 ± 2 |
| COCC=N.O | 238 ± 2 | 68 ± 2 |
| CO/C=C\N.O | 252 ± 2 | 64 ± 2 |
| CO/C=C/N.O | 275 ± 2 | 75 ± 2 |
| CO/C=C\O.N | 311 ± 2 | 79 ± 2 |
| CC(N)=O.CO | 320 ± 2 | -46 ± 2 |
| C=C(N)O.CO | 351 ± 2 | 53 ± 2 |
| COCC(N)=O.[H][H] | 352 ± 2 | 38 ± 2 |


O=C=C(O)C=O.S[C@]12CO[C@H]1C2

| product | barrier (kJ/mol) | reaction energy (kJ/mol) |
|---|---|---|
| O=C/C(O)=C(\O)C1([S-])CC=[O+]C1 | 65 ± 4 | -135 ± 4 |
| O=C/C(O)=C(/O)S[C@]12CO[C@H]1C2 | 95 ± 4 | -123 ± 4 |
| O=C[C@]1(O)C[C@]2(S)C[C@@H]2OC1=O | 150 ± 9 | -284 ± 4 |


CP(C)[C@H]1C[C@@H]1Br

| product | barrier (kJ/mol) | reaction energy (kJ/mol) |
|---|---|---|
| C=CC(Br)P(C)C | 191 ± 9 | -28 ± 2 |
| C=P(C)=CCCBr | 289 ± 9 | 113 ± 2 |
| Br.CP(C)C1=CC1 | 289 ± 2 | 173 ± 2 |